Calculated reactions, lowest barriers found (electronic energies, gas phase; products apart; closed-shell steps only; machine-learned potential)

reaction, barrier, reaction energy (kJ/mol)
C[C@H](Cl)[C@@](C)(N)[C@]1(C)CCO1>>C=C.CC(=O)[C@](C)(N)[C@H](C)Cl  274 ± 3  16 ± 3
C[C@H](Cl)[C@@](C)(N)[C@]1(C)CCO1>>C.C[C@H](Cl)C(=N)[C@]1(C)CCO1  360 ± 9  59 ± 3
C[C@H](Cl)[C@@](C)(N)[C@]1(C)CCO1>>CC(=N)C(C)Cl.CC1CCO1  438 ± 3  88 ± 3
C[C@H](Cl)[C@@](C)(N)[C@]1(C)CCO1>>CC(=N)C1(C)CCO1.CCCl  441 ± 3  75 ± 3
CCSC1NO1>>CCSNC=O  137 ± 9  -235 ± 2
CCSC1NO1>>C=C.NC1OS1  193 ± 9  1 ± 2
C=C(S)NN>>C=C([S-])[NH2+]N  136 ± 1  66 ± 1
C=C(S)NN>>CC(=S)NN  168 ± 2  -87 ± 2
C=C(S)NN>>C/C(S)=N/N  220 ± 2  -64 ± 2
C=C(S)NN>>C=C=NN.S  259 ± 2  102 ± 1
C=C(S)NN>>C#CNN.S  273 ± 2  171 ± 1
C=C(S)NN>>C/C(S)=[NH+]/[NH-]  303 ± 1  35 ± 1
C=C(S)NN>>C=C=S.NN  367 ± 1  101 ± 2
C=C(F)/C(C)=C(/C)C(C)C>>CC1=C(F)CC1(C)C(C)C  171 ± 3  14 ± 3